Calculated reactions (gas phase, electronic energies; relative to separate molecules; from a machine-learned potential)

product, barrier (kcal/mol)

Reactions of CCC(C)(OC)SS
C/C=C(/C)OC.SS	50.6 ± 0.6
C/C=C(\C)OC.SS	51.6 ± 0.6
CCC(C)(O)SSC	67.7 ± 2.1
C=C(CC)SS.CO	69.1 ± 0.6  (loss of methanol)
CCC(C)=O.CSS	70.7 ± 0.6

* * *

Reactions of CC(CN)OOS
CC([O-])CN.O=[SH+]	9.8 ± 2.1  (dissociation)
CC(CN)O[SH]=O	11.4 ± 2.1  ([1,2] shift of a group)

* * *

Reactions of CBC(C)(C)C.ClC12N=S1O2
CB(O/C(Cl)=N\S)C(C)(C)C	11.7 ± 0.8
C=C(C)C.CBOS.N#CCl	34.3 ± 0.8

* * *

Reactions of C#CCCOC#CC(C)P
C#CC=C.CC(P)C=C=O	33.9 ± 0.7
C#CCCO/C=C1/PC1C	55.8 ± 2.1
C#CC=C.CC(P)C#CO	63.4 ± 0.7

* * *

Reactions of C=C1C(C)=CC(=O)/C1=N/C
C=NC1=C(C)C(C)=CC1=O	39.0 ± 0.7  ([1,5] hydrogen shift)
C=[N+]=C1C(=C)C(C)C=C1[O-]	83.4 ± 0.7  ([1,5] hydrogen shift)
C/N=C1/C(=O)C2CC1=C2C	88.7 ± 0.8  (ring closure (ring of 4))

* * *

Reactions of NC(N)C(=O)S
NC(N)C(O)=S	33.1 ± 0.4  ([1,3] hydrogen shift)
N.N=CC(=O)S	55.2 ± 0.4  (loss of ammonia)
N[C@H]1N[C@@]1(O)S	67.2 ± 0.4
N[C@H]1N[C@]1(O)S	68.5 ± 0.4
NC(N)=C(O)S	74.1 ± 0.4  ([1,3] hydrogen shift)

* * *

Reactions of CN[C@H]1CC(=O)[C@@H]1S
C=CNC.O=C=CS	32.1 ± 0.6  (retro-[2+2] cycloaddition)
C=C=O.CN/C=C/S	36.7 ± 0.6  (retro-[2+2] cycloaddition)
CNCCC(=O)C=S	63.5 ± 0.6
CN[C@H]1C[C@@]1(S)C=O	67.7 ± 0.6
CN[C@H]1C=C(O)[C@@H]1S	82.9 ± 0.6
CN1[C@@H](S)[C@@H]1CC=O	85.5 ± 2.1

* * *

Reactions of C=CC(O)(CCCC)SN
CCCCC(=O)C(C)SN	38.8 ± 0.7
CCCC[C@]1(SN)O[C@H]1C	73.4 ± 0.7
C=C.CCCCC(=O)SN	85.7 ± 0.7  (loss of ethylene)
C=CC(=O)SN.CCCC	89.7 ± 0.7